Isomers, calculated energies in kJ/mol (gas phase, electronic energies; best shapes found; ±3 kJ/mol)

CCP1COC(=O)N(C)C1 < CCP(C=O)CN(C)C=O < CCP(/C=N/C)COC=O < CCP1[CH-][N+](C)=C(O)OC1
0, 54, 90, 243

---

Cc1oc(=N)oc1C(C)(C)O < CC(C)(O)C#CCNC(=O)O < C=C=C(OC(N)=O)C(C)(C)O < CC1=C(OC(=N)O)C(C)(C)O1 < C=C=C(OC(=N)O)C(C)(C)O
0, 23, 38, 98, 121

---

C/N=C(\CCCl)OC < C=NC(Cl)(CC)OC < CN/C(=C/CCl)OC < C=NC(CCCl)OC
0, 26, 45, 50

---

CO[C@H]1NCO[C@@H]1F < CNCOC(F)C=O < CO/C(=C\F)NCO
0, 31, 82